Computed reactions, easiest found (electronic energies, gas phase; relative to separate molecules; products apart, ions in contact; closed-shell steps only; machine-learned potential)

# CN(N)CC(O)CO
- C=NCC(O)CO.N: Ea = 286 ± 9 kJ/mol   ΔE -45 ± 2 kJ/mol
- C/N=C\C(O)CO.N: Ea = 309 ± 2 kJ/mol   ΔE -24 ± 2 kJ/mol
- CN(N)C/C=C/O.O: Ea = 321 ± 2 kJ/mol   ΔE +57 ± 2 kJ/mol
- C=C(O)CN(C)N.O: Ea = 336 ± 2 kJ/mol   ΔE +31 ± 2 kJ/mol
- CN(N)/C=C/CO.O: Ea = 336 ± 2 kJ/mol   ΔE +49 ± 2 kJ/mol
- C=O.CN(N)CCO: Ea = 446 ± 2 kJ/mol   ΔE +90 ± 2 kJ/mol


# C=C1CC1SC.O=C(F)N1ON1Cl
- CSC1=C(CC(O)(F)N2ON2Cl)C1: Ea = 150 ± 4 kJ/mol   ΔE -38 ± 4 kJ/mol
- CS[C@@H]1C=C1CO[C@@H](F)N1ON1Cl: Ea = 245 ± 4 kJ/mol   ΔE +47 ± 4 kJ/mol


# C[C@@]1(C=O)C=C[C@@H]1Br
- C/C(C=O)=C/C=C/Br: Ea = 93 ± 2 kJ/mol   ΔE -48 ± 2 kJ/mol


# C#CC1(S)NOCN1C
- C#CC1([S-])NOC[NH+]1C: Ea = 120 ± 3 kJ/mol   ΔE +66 ± 3 kJ/mol
- [CH]N(C)C(S)(C#C)NO: Ea = 218 ± 3 kJ/mol   ΔE +168 ± 3 kJ/mol
- C#C/C(S)=N/OCNC: Ea = 239 ± 3 kJ/mol   ΔE -32 ± 3 kJ/mol
- C=C([S-])C1=[N+](C)CON1: Ea = 259 ± 3 kJ/mol   ΔE -81 ± 3 kJ/mol
- C#CC(=N)N(C)COS: Ea = 259 ± 9 kJ/mol   ΔE -108 ± 3 kJ/mol


# COC#CC[C@@H]1C[C@H]1Br
- BrC1C=C1.C=C=COC: Ea = 267 ± 3 kJ/mol   ΔE +166 ± 3 kJ/mol
- C=[O+]/[C-]=C/C[C@@H]1C[C@H]1Br: Ea = 274 ± 3 kJ/mol   ΔE +180 ± 3 kJ/mol
- BrC1=CC1.C=C=COC: Ea = 287 ± 3 kJ/mol   ΔE +188 ± 3 kJ/mol
- COC#CC/C(C)=C\Br: Ea = 301 ± 9 kJ/mol   ΔE -37 ± 3 kJ/mol
- COC#C/C=C\CCBr: Ea = 318 ± 9 kJ/mol   ΔE -47 ± 3 kJ/mol
- COC1=CC[C@@H]2C[C@]12Br: Ea = 324 ± 3 kJ/mol   ΔE -176 ± 3 kJ/mol


# CC1(C#CCl)OC=CO1
- CC1=C=C(Cl)C(C=O)O1: Ea = 175 ± 3 kJ/mol   ΔE +27 ± 3 kJ/mol
- CC1(C#CCl)O[C]CO1: Ea = 246 ± 3 kJ/mol   ΔE +147 ± 3 kJ/mol


# CC(=O)CO[C@@]1(C)C[C@@H]1C
- C=C(C)C(C)OCC(C)=O: Ea = 308 ± 2 kJ/mol   ΔE -33 ± 2 kJ/mol
- C=CCC(C)OCC(C)=O: Ea = 316 ± 9 kJ/mol   ΔE -19 ± 2 kJ/mol


# C=C(C)N(C)[C@@H]1[SiH2][C@@H]1O
- C/N=C(\C)C[SiH2]/C=C\O: Ea = 98 ± 3 kJ/mol   ΔE -160 ± 3 kJ/mol
- CC(C)=[N+](C)[CH-][SiH2]C=O: Ea = 151 ± 3 kJ/mol   ΔE -9 ± 3 kJ/mol
- C=C(C)N(C)/C([SiH3])=C\O: Ea = 218 ± 3 kJ/mol   ΔE -77 ± 3 kJ/mol


# C[SiH](C)C.N#CO
- C[Si](C)(C)N=C=O.[H][H]: Ea = 109 ± 2 kJ/mol   ΔE -195 ± 2 kJ/mol
- C[Si](C)(C)OC#N.[H][H]: Ea = 116 ± 2 kJ/mol   ΔE -113 ± 2 kJ/mol
- C.C[SiH](C)OC#N: Ea = 142 ± 2 kJ/mol   ΔE -126 ± 2 kJ/mol
- C[Si](C)(C)/N=C/O: Ea = 159 ± 2 kJ/mol   ΔE -197 ± 2 kJ/mol
- C[Si](C)(C)N[C]O: Ea = 195 ± 2 kJ/mol   ΔE -92 ± 2 kJ/mol
- C/C(O)=N\[SiH](C)C: Ea = 258 ± 2 kJ/mol   ΔE -174 ± 2 kJ/mol


# O=[N+]([O-])CC([O-])/C=C/C(F)(F)F
- FC(F)(F)/C=C/C1CO1.O=N[O-]: Ea = 101 ± 4 kJ/mol   ΔE +22 ± 4 kJ/mol
- CC(=O)/C=C/C(F)(F)F.O=N[O-]: Ea = 161 ± 4 kJ/mol   ΔE -82 ± 4 kJ/mol


# C=COSO.CC1=C2SON(C)N12
- C=C1N2N(C)OS[C@@]12[C@@H](C)OSO: Ea = 102 ± 4 kJ/mol   ΔE -261 ± 4 kJ/mol


# OC[C@@H]1CCO[SiH2][C@]1(F)C=S
- OC/C=C/CO[SiH2]/C(F)=C\S: Ea = 199 ± 3 kJ/mol   ΔE +94 ± 3 kJ/mol
- F.OCC1=C(C=S)[SiH2]OCC1: Ea = 246 ± 3 kJ/mol   ΔE +13 ± 3 kJ/mol
- F.OCC1CCO[SiH2]C1=C=S: Ea = 286 ± 3 kJ/mol   ΔE +12 ± 3 kJ/mol
- C=C[C@@H](CO)[C@@](F)(C=S)[SiH2]O: Ea = 319 ± 3 kJ/mol   ΔE +40 ± 3 kJ/mol
- F.OCC1CCO[SiH]=C1C=S: Ea = 322 ± 3 kJ/mol   ΔE +66 ± 3 kJ/mol
- CC[C@@H](CO)[C@@](F)(C=S)[SiH]=O: Ea = 368 ± 4 kJ/mol   ΔE +103 ± 3 kJ/mol
- C=O.FC1(C=S)CCCO[SiH2]1: Ea = 419 ± 3 kJ/mol   ΔE +88 ± 3 kJ/mol